[R]NC(=S)NCC(=O)O ([1,3] hydrogen shift): computed barriers against R (electronic energies, gas phase; lowest routes found; ±0.7 kcal/mol)

R = propynyl: CC#CNC(=S)NCC(=O)O → CC#C/N=C(\[S-])[NH2+]CC(=O)O

barrier, kcal/mol
CCNC(=S)NCC(=O)O → CC/N=C(\[S-])[NH2+]CC(=O)O: 46.3
CC#CNC(=S)NCC(=O)O → CC#C/N=C(\[S-])[NH2+]CC(=O)O: 46.4
O=C(O)CNC(=S)NBr → O=C(O)C[NH2+]/C([S-])=N/Br: 46.7
NC(=S)NCC(=O)O → N=C([S-])[NH2+]CC(=O)O: 48.5
O=C(O)CNC(=S)NC(F)F → O=C(O)C[NH2+]/C([S-])=N/C(F)F: 48.9